Loss of methanol, calculated (gas phase, no zero-point energy; products apart; closed-shell steps only; ±0.6 kcal/mol)

barrier, reaction energy in kcal/mol
- CC/C(=C/O)N(C)OC → CC/C(C=O)=N\C.CO: 23.7, -24.9
- CO[C@]1(N)[C@@H](C)[C@H]1C → CC1=C(N)C1C.CO: 74.7, 38.4
- BC(C)(CC)OC → BC(=C)CC.CO: 62.9, 10.0
- CO[C@]1(N)[C@@H](C)[C@H]1C → CO.C[C@H]1C(=N)[C@H]1C: 62.9, 28.1
- CNC(NN)OC → CN/C=N/N.CO: 46.8, 8.5
- C/C=C(\C)C(F)(Cl)OC → C=C/C(C)=C(/F)Cl.CO: 94.4, 26.4